Calculated barriers (electronic energies, gas phase; closed-shell steps only; from a machine-learned potential)

Start: CC1=CCC2(CCCC2)O1
* CC(=O)C1CC12CCCC2, barrier 55.9 ± 2.0 kcal/mol  ([1,3] shift of a group)
* C/C(O)=C/CC1=CCCC1, barrier 56.4 ± 0.4 kcal/mol
* CC(=O)CCC1=CCCC1, barrier 67.3 ± 0.4 kcal/mol
* CC(=O)/C=C\C1CCCC1, barrier 67.5 ± 0.5 kcal/mol
* C=C=CCC1(O)CCCC1, barrier 84.0 ± 0.4 kcal/mol